Calculated reactions, lowest barriers found (electronic energies, gas phase; products apart)

product, barrier, reaction energy (eV)

From C=CN1C=CC=CC1
C=C/C=C\C=N\C=C	1.57 ± 0.02	0.56 ± 0.02  (ring opening)
C=CC1C=CN=CC1	2.69 ± 0.09	0.07 ± 0.02  ([3,3] sigmatropic shift)
C=CC1C=CC=NC1	2.90 ± 0.03	0.08 ± 0.02  ([1,5] shift of a group)
C[CH-][n+]1ccccc1	3.10 ± 0.02	0.29 ± 0.02  ([1,4] hydrogen shift)
C=C.c1ccncc1	3.40 ± 0.03	-0.28 ± 0.03  (loss of ethylene)
C#C.C1=CCN=CC1	3.53 ± 0.03	1.78 ± 0.02  (loss of acetylene)

---

From C=C/C(=C/OC)C(O)CC
CC[C@@H](O)C1=CC[C@@H]1OC	1.76 ± 0.02	0.40 ± 0.02  (ring closure (ring of 4))
C=C/C(C=O)=C/OC.CC	4.19 ± 0.02	0.52 ± 0.02  (loss of ethane)

---

From B[C@@H]1OC(C)=N[C@]2(C)C[C@]12O
[BH2-]=C1OC(C)=N[C@]2(C)C[C@]12[OH2+]	2.23 ± 0.03	2.17 ± 0.03  ([1,3] hydrogen shift)
BCO/C(C)=N\C1(C)CC1=O	3.61 ± 0.03	1.22 ± 0.03